[1,3] hydrogen shift: 10 computed examples (gas phase, no zero-point energy; closed-shell steps only; ±0.6 kcal/mol)

(barrier, reaction energy; kcal/mol)
NOC1N=C1S | NOC1NC1=S | 53 | -1
CC(C)C(C)N(C)CS | CC(C)C(C)[NH+](C)C[S-] | 30 | 17
CC[C@H](C)N(O)[C@@H](C)S | CCC(C)[NH+](O)C(C)[S-] | 32 | 11
CC#CC(C)(CC)C(C)=O | C=C(O)C(C)(C#CC)CC | 71 | 11
CCCPCC(N)=S | CCCPCC(=N)S | 41 | 13
C=NNC(C)C#CC(C)(C)O | C/N=N/C(C)C#CC(C)(C)O | 67 | -1
C=NCC/N=C/CC | C=NCCN/C=C/C | 69 | 3
O=C1CCOC(=S)N1 | OC1=NC(=S)OCC1 | 49 | 17
CC(=S)CC(O)CCl | C=C(S)CC(O)CCl | 64 | 4
C/N=c1\cc[nH][nH]1 | CNc1cc[nH]n1 | 43 | -22